Calculated reactions, lowest barriers found (electronic energies, gas phase; products apart; closed-shell steps only; ±0.03 eV)

Reactant: CC(F)(CCN)C1(O)CC1
Product: C=C(CCN)C1(O)CC1.F
Barrier: 2.46 eV
Reaction energy: 0.85 eV

Reactant: CC(F)(CCN)C1(O)CC1
Product: C/C(=C\CN)C1(O)CC1.F
Barrier: 2.46 eV
Reaction energy: 0.92 eV

Reactant: CC(F)(CCN)C1(O)CC1
Product: CCC(=O)C(C)(F)CCN
Barrier: 3.16 eV
Reaction energy: -0.70 eV

Reactant: CC(F)(CCN)C1(O)CC1
Product: C/C=C(/O)C(C)(F)CCN
Barrier: 3.33 eV
Reaction energy: -0.17 eV

Reactant: CC(F)(CCN)C1(O)CC1
Product: CC(F)(CCN)C1=CC1.O
Barrier: 3.92 eV
Reaction energy: 1.91 eV

Reactant: CC(F)(CCN)C1(O)CC1
Product: C[C@]1(F)[C@H](CN)CC[C@H]1O
Barrier: 4.64 eV
Reaction energy: -0.80 eV

Reactant: CC(F)(CCN)C1(O)CC1
Product: CC(F)CCN.O=C1CC1
Barrier: 4.66 eV
Reaction energy: 1.46 eV